Calculated reactions (electronic energies, gas phase; relative to the pair in contact; products in contact)

[N-]=[N+]=[N:2][C:1](=O)CCF.[O-][N+]([O-])=[CH2:3] → O=[N+]([O-])[CH2:3][C:1](=O)CCF.[N-]=[N+]=[N-:2] (substitution at carbon): broken C1–N2; formed C1–C3; barrier 34 ± 4 kJ/mol, energy change -46 ± 4 kJ/mol

C=[N+]([O-])[O-:3].[N-]=[N+]=[N:2][C:1](=O)CCF → C=[N+]([O-])[O:3][C:1](=O)CCF.[N-]=[N+]=[N-:2] (substitution at carbon): broken C1–N2; formed C1–O3; barrier 35 ± 4 kJ/mol, energy change +8 ± 4 kJ/mol

[N-]=[N+:1]=NC(=O)CCF.[O-][N+]([O-])=[CH2:2] → [N-]=[N+:1](/N=C(\[O-])CCF)[CH2:2][N+](=O)[O-] (addition): formed N1–C2; barrier 63 ± 4 kJ/mol, energy change +50 ± 4 kJ/mol

[N-]=[N+]=[N:3][C:1](CCF)=[O:2].[O-][N+:5](=[CH2:4])[O-:6] → O=[N:5][CH2:4][O:2][C:1](CCF)=[O:6].[N-]=[N+]=[N-:3] (exchange): broken C1–N3, N5–O6; formed C1–O6, O2–C4; barrier 119 ± 4 kJ/mol, energy change -95 ± 4 kJ/mol

C1CC1C1CC[CH:1]=[CH:2]1.[O-][N+:4](=[CH2:3])[O-:5] → O=[N:4][CH2:3][C@H:2]1[C@H](C2CC2)CC[C@H:1]1[O-:5] (two become one): broken N4–O5; formed C1–O5, C2–C3; barrier 95 ± 4 kJ/mol, energy change -64 ± 4 kJ/mol

C1=C[CH:1]([CH:2]2C[CH2:3]2)CC1.C=[N+]([O-])[O-] → C1=C/[C:1](=[CH:2]/C[CH3:3])CC1.C=[N+]([O-])[O-] (exchange): broken C1–H4, C2–C3; formed C3–H4; barrier 237 ± 4 kJ/mol, energy change -65 ± 4 kJ/mol

C=[N+]([O-])[O-:2].CSC1=CC(=O)[NH:1]C1=O → C=[N+]([O-])[OH:2].CSC1=CC([O-])=[N:1]C1=O (hydrogen transfer between molecules): broken N1–H3; formed H3–O2; barrier 10 ± 4 kJ/mol, energy change +3 ± 4 kJ/mol

C=[N+]([O-])[O-:2].CSC1=[CH:1]C(=O)NC1=O → C=[N+]([O-])[O:2][CH:1]1C(=O)NC([O-])=C1SC (addition): formed C1–O2; barrier 52 ± 4 kJ/mol, energy change +40 ± 4 kJ/mol

C=[N+]([O-])[O-:2].CS[C:1]1=CC(=O)NC1=O → C=[N+]([O-])[O:2][C:1]1(SC)C=C([O-])NC1=O (addition): formed C1–O2; barrier 86 ± 4 kJ/mol, energy change +72 ± 4 kJ/mol

C=[N+]([O-])[O-:3].O=C1C=C([S:1][CH3:2])C(=O)N1 → C=[N+]([O-])[O:3][CH3:2].O=C1C=C([S-:1])C(=O)N1 (substitution at carbon): broken S1–C2; formed C2–O3; barrier 121 ± 4 kJ/mol, energy change +7 ± 4 kJ/mol

C=[N+:2]([O-])[O-:3].C[S:1]C1=CC(=O)NC1=O → C=[N:2][O-].C[S:1](C1=CC(=O)NC1=O)=[O:3] (substitution at oxygen): broken N2–O3; formed S1–O3; barrier 224 ± 9 kJ/mol, energy change +79 ± 9 kJ/mol